Calculated reactions, lowest barriers found (electronic energies, gas phase; reactants and products apart; closed-shell steps only; from a machine-learned potential)

reaction, barrier, reaction energy (kcal/mol)
C#CC(C)/C=C/N=N >> C[C@@H]1C2=CNN=C[C@H]21  40.5 ± 0.6  -7.2 ± 0.6
C#CC(C)/C=C/N=N >> C#C[C@@H]1C[C@H]1/C=N\N  57.1 ± 0.6  3.0 ± 0.6
C#CC(C)/C=C/N=N >> C=C1[C@@H](C#[N+][NH-])[C@H]1C  67.9 ± 2.1  19.8 ± 0.6
C#CC(C)/C=C/N=N >> C#CC(C)C=C=NN  68.0 ± 0.6  9.6 ± 0.6
C=C/C=C(/F)Br.CC(C#N)CO >> C[C@@H](CO)C1=NCC=C[C@@]1(F)Br  36.6 ± 0.8  -25.5 ± 0.8
C=C/C=C(/F)Br.CC(C#N)CO >> C/C=C\[C@@](F)(Br)C[C@H](C#N)CO  65.3 ± 0.8  -23.7 ± 0.8
NNC1=C[C@@H]2C(=S)[C@H]12 >> NNC1=CC(=S)C=C1  6.8 ± 2.1  -58.2 ± 0.6
NNC1=C[C@@H]2C(=S)[C@H]12 >> NNC1=CC(=C=S)C1  54.1 ± 0.6  -21.2 ± 0.6
C/C=C/NC(C)CC >> C/C=C/C.CCC=N  56.9 ± 0.6  16.0 ± 0.6
C/C=C/NC(C)CC >> C=CCC.CCC=N  59.2 ± 0.6  18.5 ± 0.6
C/C=C/NC(C)CC >> C/C=C/C.C/C=C/N  80.1 ± 0.6  18.2 ± 0.6
C/C=C/NC(C)CC >> C=CC.CC(C)C=N  100.3 ± 2.1  17.3 ± 0.6
C/C=C/NC(C)CC >> CC[C@@H]1C[C@H](CC)N1  102.7 ± 0.6  6.8 ± 0.6
C/C=C/NC(C)CC >> C/C=N\C=C\C.CC  103.2 ± 0.6  18.8 ± 0.6
C=NC(N)(CO)NCC >> C/N=C(\N)CO.CC=N  43.8 ± 0.6  3.5 ± 0.6
C=NC(N)(CO)NCC >> C=N/C(CO)=N/CC.N  57.0 ± 0.6  12.7 ± 0.6
CC1N=C(O)S1 >> C/C=N/C(O)=S  19.1 ± 0.4  -4.8 ± 0.4
CC1N=C(O)S1 >> C/C=N\C(O)=S  25.5 ± 0.4  -3.5 ± 0.4
CC1N=C(O)S1 >> CC1NC(=O)S1  46.3 ± 0.4  -16.6 ± 0.4
CC1N=C(O)S1 >> CC=S.N#CO  56.5 ± 0.4  26.6 ± 0.4